Computed reactions and their energies (gas phase, electronic energies; products apart; closed-shell steps only; ±0.6 kcal/mol)

CO[C@:1]1([F:2])[O:3][C@@H:4]1N>>CO[C:1](=[O:3])[CH:4](N)[F:2]
broken C1–F2, O3–C4; formed F2–C4
reaction energy -30.0 kcal/mol

C[O:1][C@:2]1(F)[O:3][C@@H:4]1[NH2:5]>>C[OH:1].F[C:2](=[O:3])[CH:4]=[NH:5]
broken O1–C2, O3–C4, N5–H6; formed O1–H6
reaction energy -3.8 kcal/mol

CO[C@]1(F)[O:1][C@@H:2]1[NH2:3]>>COC(F)([OH:1])[CH:2]=[NH:3]
broken O1–C2, N3–H4; formed O1–H4
reaction energy -16.2 kcal/mol

N[C@@H]1[C@:3](F)([O:2][CH3:1])[O:4]1>>NC([C:3](F)=[O:2])[O:4][CH3:1]
broken C1–O2, C3–O4; formed C1–O4
reaction energy -21.6 kcal/mol


CS[C@@H]1[C@H](C)C[C@@H:2]([OH:3])[CH2:1]1>>CS[C@@H]1[C@H](C)C[CH:2]=[CH:1]1.[OH2:3]
broken C1–H4, C2–O3; formed O3–H4
reaction energy 11.8 kcal/mol

C[C@@H]1C[C@@H](O)[CH2:3][C@@H:2]1[S:1]C>>C[C@@H]1C[C@@H](O)[CH:3]=[CH:2]1.C[SH:1]
broken S1–C2, C3–H4; formed S1–H4
reaction energy 21.3 kcal/mol

CS[C@H]1C[C@H:1]([OH:2])[CH2:3][C@H]1C>>CS[C@H]1C[CH:1]=[CH:3][C@H]1C.[OH2:2]
broken C1–O2, C3–H4; formed O2–H4
reaction energy 12.0 kcal/mol

CS[C@@H]1[C@H](C)C[C@@H:2]([OH:3])[CH2:1]1>>CS[C@H]([C@H](C)C[CH:2]=[O:3])[CH3:1]
broken C1–C2, O3–H4; formed C1–H4
reaction energy 5.7 kcal/mol

CS[C@H]1C[C@H:1]([OH:2])[CH2:3][C@H]1C>>CSC(C[CH:1]=[O:2])C(C)[CH3:3]
broken C1–C3, O2–H4; formed C3–H4
reaction energy 6.9 kcal/mol